Lowest calculated barriers found (gas phase, no zero-point energy; products apart; closed-shell steps only)

O=C=C=NC#CC1=CC1
  O=C=C1N=C=C=C2CC21   energy change 8.0 ± 0.6 kcal/mol, barrier 45.6 ± 0.6 kcal/mol

---

NC(F)([SiH2]O)N1CC1
  F.N/C(=[SiH]\O)N1CC1   energy change 35.6 ± 0.6 kcal/mol, barrier 36.6 ± 0.6 kcal/mol
  NCC/N=C(\F)[SiH2]O   energy change -15.8 ± 0.6 kcal/mol, barrier 52.0 ± 0.6 kcal/mol
  F.O[SiH2]C1=NCCN1   energy change -20.8 ± 0.6 kcal/mol, barrier 53.2 ± 0.6 kcal/mol

---

CC[C@]1(OC)OCON[C@@H]1C
  CC[C@](OC)(OC=O)[C@@H](C)N   energy change -43.3 ± 0.8 kcal/mol, barrier 60.1 ± 2.2 kcal/mol

---

CC(F)OC(C)(C)SS
  CC(F)OC(C)(C)[SH]=S   energy change 20.6 ± 0.6 kcal/mol, barrier 44.8 ± 0.6 kcal/mol
  C=COC(C)(C)SS.F   energy change 21.8 ± 0.6 kcal/mol, barrier 60.6 ± 0.6 kcal/mol
  C=C(C)OC(C)F.SS   energy change 24.6 ± 0.6 kcal/mol, barrier 61.1 ± 0.6 kcal/mol
  C=C(C)SS.CC(O)F   energy change 18.1 ± 0.6 kcal/mol, barrier 61.9 ± 0.6 kcal/mol
  CC(F)SSC(C)(C)O   energy change -1.8 ± 0.6 kcal/mol, barrier 73.4 ± 2.1 kcal/mol
  C=CF.CC(C)(O)SS   energy change 25.8 ± 0.6 kcal/mol, barrier 77.1 ± 0.6 kcal/mol